Easiest reactions found, calculated (electronic energies, gas phase; reactants and products apart; machine-learned potential)

reaction, reaction energy, barrier (kJ/mol)
O=C=C=C(F)Cl.OCCC(=S)Br>>O=C(/C=C(/F)Cl)OCCC(=S)Br  -203 ± 4  127 ± 4
O=C=C=C(F)Cl.OCCC(=S)Br>>OCC[C@@]1(Br)OC#C[C@](F)(Cl)S1  135 ± 4  158 ± 4
C=C(C)C(C=N)CC>>C=C1C[C@@H](N)[C@H]1CC  45 ± 2  218 ± 2
C=C(C)C(C=N)CC>>C=C.CC(C)=CC=N  92 ± 2  237 ± 2
C=C(C)C(C=N)CC>>C=C(C)/C(=C/N)CC  -12 ± 2  288 ± 2
C=C(C)C(C=N)CC>>C=C1CNCC1CC  -9 ± 2  308 ± 9
C=C(C)C(C=N)CC>>CC[C@@H]1C=NC[C@H]1C  -56 ± 2  374 ± 2
C=C(C)C(C=N)CC>>C#N.C=C(C)CCC  39 ± 2  404 ± 3
CCC(C)(C#CO)/C=C\O>>CCC(C)(C=C=O)/C=C\O  -116 ± 2  159 ± 2
CCC(C)(C#CO)/C=C\O>>CC[C@@]1(C)/C(=C\O)[C@H]1C=O  -62 ± 2  170 ± 2
CCC(C)(C#CO)/C=C\O>>C.CC/C(C#CO)=C\C=O  37 ± 2  274 ± 2
CCC(C)(C#CO)/C=C\O>>CCC(C)(C#CO)CC=O  -24 ± 2  286 ± 2